Loss of carbon monoxide, calculated (gas phase, no zero-point energy; products apart; closed-shell steps only; machine-learned potential)

reaction energy, barrier in kcal/mol
C=COCC(=N)C=O>>C=COC[C]N.[C-]#[O+]  37.7 ± 0.6  60.1 ± 0.6
CC(N)(N)C(=O)C=O>>CC(N)(N)[C]O.[C-]#[O+]  46.6 ± 0.6  63.6 ± 0.6
CN1CC(C=O)=NC1Br>>CN1C[C]NC1Br.[C-]#[O+]  34.9 ± 0.6  69.3 ± 0.6
O=C/C=N/O>>[C-]#[O+].[CH]NO  43.0 ± 0.3  70.5 ± 0.5
CC1CCNC(=C=O)C1>>CC1C=CNCC1.[C-]#[O+]  -8.6 ± 0.6  70.6 ± 0.7
COC(C)(OC)C(=O)O>>COC(C)(O)OC.[C-]#[O+]  9.5 ± 0.4  74.4 ± 0.4
CC(C)(F)C(N)=C=O>>CC(C)(F)C=N.[C-]#[O+]  -7.5 ± 0.6  75.5 ± 0.6
O=C/C(F)=C(/Cl)Br>>F/C=C(\Cl)Br.[C-]#[O+]  0.0 ± 0.5  82.1 ± 0.5
COC(COC(C)=O)(OC)OC>>COCC(OC)(OC)OC.[C-]#[O+]  29.5 ± 0.5  109.0 ± 0.5
COC(CF)(COC(C)=O)OC>>COCC(CF)(OC)OC.[C-]#[O+]  32.7 ± 0.8  109.5 ± 0.8
COCCC(CC(=O)O)(OC)OC>>COCCC(CO)(OC)OC.[C-]#[O+]  32.0 ± 0.5  112.4 ± 0.5
COC(CO)(CC(=O)O)OC>>COC(CO)(CO)OC.[C-]#[O+]  27.5 ± 0.4  116.6 ± 0.4